Calculated relative energies of isomers, kcal/mol (gas phase, electronic energies; best shapes found; machine-learned potential)

| isomer | energy |
|---|---|
| O=C(O)CC(=O)N=S | 0.0 |
| O=C1CC(=O)N(S)O1 | 9.9 ± 2.1 |
| O=c1cc(O)n(S)o1 | 18.0 ± 2.1 |
| O=C([O-])CC(=O)[NH+]=S | 30.9 ± 2.1 |
| O=C=CC(=O)N(O)S | 32.3 ± 2.1 |
| O=NC(=O)CC(=O)S | 34.7 ± 2.1 |